Isomers by computed energy, kcal/mol (electronic energies, gas phase; best shapes found; machine-learned potential)

C=CCC([O-])CN  0.0
C=C[CH-]C(O)CN  8.2 ± 0.5
C=[C-]CC(O)CN  21.4 ± 0.5
NCC1C[CH-]CO1  24.4 ± 0.5
C=CCC(O)[CH-]N  30.9 ± 0.5

---

C=CCC(O)C(=C)[O-]  0.0
C=CCC([O-])C(C)=O  8.5 ± 0.3
C=CC/C(O)=C(/C)[O-]  12.2 ± 0.3
[CH2-]/C=C\C(O)C(C)=O  15.9 ± 0.4
[CH-]=CCC(O)C(C)=O  29.6 ± 0.3
CC(=O)C1C[CH-]CO1  30.9 ± 0.4
C=[C-]CC(O)C(C)=O  31.5 ± 0.3

---

C=C(CC([O-])c1cccs1)C1CC1  0.0
C=C(CC(O)c1[c-]ccs1)C1CC1  16.9 ± 0.9
C=C1C[C@@H](c2cccs2)OC[C@@H]1[CH2-]  24.2 ± 0.9
c1csc(C2C[C-](C3CC3)CO2)c1  24.9 ± 0.9

---

C=CCC([O-])[Si](C)(C)C  0.0
C=C[CH-]C(O)[Si](C)(C)C  6.0 ± 0.6
[CH-]=CCC(O)[Si](C)(C)C  20.3 ± 0.6
C=[C-]CC(O)[Si](C)(C)C  22.1 ± 0.6
C[Si](C)(C)C1C[CH-]CO1  23.7 ± 0.6